[1,3] hydrogen shift: 13 computed examples (gas phase, electronic energies; closed-shell steps only; ±0.6 kcal/mol)

barrier, reaction energy in kcal/mol
- C=C(CS)C(O)=S → C=C(CS)C(=O)S: 30, -1
- C=C(S)OCN → CC(=S)OCN: 45, -18
- CC(C)(CC(N)=O)OCl → CC(C)(CC(=N)O)OCl: 47, 12
- SC=C=C=CS → S=CC=C=CS: 48, -10
- CCC=C=CC(=S)CC → C/C=C(/S)C=C=CCC: 59, 5
- C=C1NC[C@H](C)[C@H](F)C1=O → CC1=NC[C@H](C)[C@H](F)C1=O: 63, -6
- CC(=O)[C@H]1C[C@H](C)CC1=O → C/C(O)=C1/CC(C)CC1=O: 65, 5
- C=C(C)C(N)C(C)=O → C=C(C)/C(N)=C(/C)O: 66, 10
- CC/C(O)=N/C(C)=O → C=C(O)/N=C(\O)CC: 72, 21
- C=CC(N=C=O)C(C)=O → C=CC(N=C=O)C(=C)O: 72, 12
- C[C@H](C=N)[C@H](CN)CP → C/C(=C\N)C(CN)CP: 72, 0
- C=C(O)CC(=O)Cl → C=C(O)/C=C(\O)Cl: 77, 12
- C=CC(N=C=O)c1ccco1 → C/C=C(\N=C=O)c1ccco1: 87, -10